Calculated start, saddle point and product (gas phase, no zero-point energy; from a machine-learned potential, ±0.7 kcal/mol)

C[C@H]1C[C@@H](O)SNOO1 → CC1CC(O)[S+](N[O-])O1 ([1,3] shift of a group)

18
reactant, positions in Å
C 1.121 -0.603 2.040
C 0.816 -0.469 0.561
C -0.679 -0.496 0.302
C -1.146 -0.500 -1.174
O -2.298 0.274 -1.357
S 0.177 -0.084 -2.340
N 0.334 1.567 -1.815
O 0.458 1.679 -0.433
O 1.462 0.744 0.093
H 2.187 -0.478 2.216
H 0.824 -1.588 2.399
H 0.583 0.156 2.608
H 1.297 -1.272 -0.005
H -1.064 -1.398 0.780
H -1.148 0.350 0.799
H -1.409 -1.514 -1.474
H -2.039 1.199 -1.285
H 1.196 1.917 -2.234

18
transition state, 9.8 kcal/mol above the reactant
C 1.168 -0.933 2.077
C 0.905 -0.615 0.610
C -0.588 -0.389 0.373
C -1.015 -0.424 -1.096
O -2.209 0.254 -1.314
S 0.289 0.097 -2.292
N 0.188 1.763 -2.017
O -0.037 2.211 -0.854
O 1.579 0.545 0.282
H 2.238 -0.992 2.262
H 0.715 -1.889 2.339
H 0.749 -0.151 2.708
H 1.237 -1.454 -0.027
H -1.158 -1.158 0.896
H -0.849 0.580 0.796
H -1.170 -1.456 -1.416
H -2.084 1.150 -0.981
H 0.712 2.344 -2.669

18
product, -30.6 kcal/mol relative to the reactant
C 1.465 -0.784 1.727
C 0.771 -1.056 0.416
C -0.670 -0.589 0.369
C -1.005 -0.365 -1.095
O -2.148 0.321 -1.387
S 0.528 0.535 -1.693
N -0.057 2.026 -1.385
O -0.872 2.348 -0.394
O 1.482 -0.356 -0.643
H 2.505 -1.101 1.683
H 0.967 -1.330 2.528
H 1.427 0.280 1.953
H 0.835 -2.116 0.160
H -1.343 -1.332 0.794
H -0.786 0.358 0.897
H -0.995 -1.300 -1.657
H -2.040 1.195 -0.935
H 0.609 2.749 -1.657

Changing bonds at start, saddle and product (Å; atoms numbered as listed): O8-O9 1.47, 2.58, 3.59; S6-O9 2.87, 2.91, 1.67


C=CN(C)CO → C/C=N/C.C=O (loss of formaldehyde)

15
reactant, positions in Å
C 1.896 0.796 -0.308
C 0.693 0.956 0.263
N -0.259 -0.019 0.518
C -1.643 0.427 0.536
C -0.044 -1.305 -0.075
O -0.227 -1.335 -1.480
H 2.561 1.642 -0.375
H 2.263 -0.154 -0.669
H 0.397 1.941 0.600
H -2.251 -0.323 1.038
H -1.713 1.355 1.097
H -2.044 0.587 -0.468
H 0.959 -1.641 0.194
H -0.774 -2.002 0.329
H 0.401 -0.720 -1.867

15
transition state, 34.6 kcal/mol above the reactant
C 1.745 0.645 -0.658
C 0.565 0.954 0.079
N -0.299 0.015 0.344
C -1.576 0.302 0.966
C -0.171 -1.310 -0.465
O 0.208 -1.076 -1.710
H 2.347 1.498 -0.938
H 2.335 -0.166 -0.236
H 0.272 1.973 0.315
H -1.790 -0.453 1.720
H -1.546 1.279 1.443
H -2.367 0.285 0.218
H 0.516 -1.922 0.148
H -1.181 -1.732 -0.384
H 1.157 -0.087 -1.509

15
product, +9.9 kcal/mol relative to the reactant
C 1.761 0.779 -0.586
C 0.575 1.047 0.278
N -0.367 0.208 0.418
C -1.464 0.586 1.290
C -0.442 -2.146 -1.241
O 0.224 -2.015 -2.238
H 1.875 1.576 -1.322
H 2.668 0.770 0.018
H 0.547 2.010 0.802
H -1.551 -0.147 2.091
H -1.340 1.581 1.730
H -2.393 0.563 0.723
H -0.023 -2.550 -0.310
H -1.509 -1.882 -1.219
H 1.657 -0.172 -1.100

Bond lengths, start to saddle to product (Å; atoms in order): N3-C5 1.43, 1.56, 2.88; O6-H15 0.96, 1.39, 2.60; C1-H15 2.64, 1.27, 1.09


O[C@H]1NOC(F)=N[C@@H]1Br → N=CO.O=C(F)/N=C\Br (retro-[4+2] cycloaddition)

13
reactant, positions in Å
O 1.454 -1.116 -0.112
C 0.304 -0.721 0.573
N 0.480 0.609 1.123
O 0.582 1.594 0.069
C -0.114 1.307 -1.035
F 0.027 2.317 -1.858
N -0.793 0.306 -1.372
C -0.834 -0.773 -0.436
Br -2.525 -0.721 0.558
H 2.213 -0.869 0.425
H 0.085 -1.352 1.438
H -0.368 0.869 1.625
H -0.852 -1.720 -0.963

13
transition state, 25.3 kcal/mol above the reactant
O 1.560 -1.282 -0.122
C 0.489 -0.822 0.612
N 0.693 0.338 1.277
O -0.162 1.822 0.229
C -0.304 1.473 -0.951
F -0.081 2.383 -1.887
N -0.559 0.271 -1.402
C -0.839 -0.681 -0.485
Br -2.409 -0.421 0.671
H 2.210 -0.574 -0.167
H 0.061 -1.609 1.236
H -0.073 0.504 1.926
H -0.925 -1.675 -0.902

13
product, -31.2 kcal/mol relative to the reactant
O 1.143 -1.611 0.422
C 1.281 -0.476 1.137
N 2.418 0.025 1.357
O -1.146 1.869 0.455
C -1.389 1.563 -0.661
F -2.249 2.238 -1.417
N -0.788 0.559 -1.411
C -1.131 -0.642 -1.307
Br -2.536 -1.288 -0.215
H 2.037 -1.875 0.168
H 0.318 -0.091 1.458
H 2.323 0.876 1.902
H -0.624 -1.422 -1.853

Bond lengths, start to saddle to product (Å; atoms in order): C2-C8 1.52, 1.73, 3.44; N3-O4 1.45, 2.01, 4.11